Lowest calculated barriers found (electronic energies, gas phase; relative to separate molecules; products apart, ions in contact; closed-shell steps only; machine-learned potential)

product, barrier, reaction energy (eV)

**N=C1CON1.NC1(Br)C=CC1**
N[C@@]1(Br)CC[C@H]1NC1=NOC1	1.39 ± 0.04	-1.48 ± 0.03
N[C@@]1(N[C@]2(Br)C=CC2)CON1	1.76 ± 0.03	-0.66 ± 0.03

**O=C1ONC1(O)Cl**
Cl.O=C1NOC1=O	1.42 ± 0.02	0.14 ± 0.02
N=C(O)Cl.O=C=O	1.49 ± 0.03	-2.90 ± 0.02
NOC(=O)C(=O)Cl	1.74 ± 0.02	-0.50 ± 0.02
O=C([O-])/C(O)=[NH+]/Cl	1.96 ± 0.03	-0.92 ± 0.02

**C=CC(N)(CN)C(=O)OC**
C/C=C(\N)C(=O)OC.C=N	1.98 ± 0.03	0.66 ± 0.03
C=CC([NH3+])([CH-]N)C(=O)OC	3.20 ± 0.03	2.80 ± 0.03
C=CC1(CN)NC1=O.CO	3.32 ± 0.03	2.19 ± 0.03
COC(=O)[C@@]1(CN)N[C@@H]1C	3.63 ± 0.03	0.30 ± 0.03
COC(=O)C1(N)CCNC1	4.33 ± 0.03	-0.50 ± 0.03

**CONC1CC(N)(N)O1**
C=CNOC.NC(N)=O	1.80 ± 0.03	-0.32 ± 0.03
CO/N=C\CC(N)(N)O	2.43 ± 0.03	-0.66 ± 0.03
CONC(O)CC(=N)N	2.48 ± 0.03	-0.50 ± 0.03

**O=C([O-])/C=C(\C(=O)C[N+](=O)[O-])C(F)(F)F**
O=C1C=C(C(F)(F)F)C(=O)CO1.O=N[O-]	1.17 ± 0.05	0.30 ± 0.05
C=C(C(=O)C=[N+]([O-])[O-])C(F)(F)F.O=C=O	1.69 ± 0.05	-0.11 ± 0.05
O=NOCC(=O)/C(=C\C(=O)[O-])C(F)(F)F	2.96 ± 0.05	0.15 ± 0.05

**C#C[C@@H]1CCC2=C1C[C@@H]2C**
C#CC1CC/C(=C\C)C1=C	1.40 ± 0.02	-0.88 ± 0.02
C=C1[C@@H]2CCC3=C(C)C[C@]132	2.09 ± 0.02	0.09 ± 0.02
C=C1[C@@H]2CC=C3[C@@H](C)C[C@]132	2.31 ± 0.02	0.12 ± 0.02

**Cl/C(Br)=C(/Cl)C1CN1**
C=[NH+][CH-]/C(Cl)=C(\Cl)Br	1.78 ± 0.02	0.39 ± 0.03
N=CC/C(Cl)=C(\Cl)Br	2.22 ± 0.09	-0.76 ± 0.02
Cl.Cl/C(Br)=C1\C2CN12	2.97 ± 0.03	1.70 ± 0.02
Cl.ClC(Br)=C=C1CN1	3.80 ± 0.03	1.62 ± 0.03

**CC(=O)NN1C=NO1.SC=C=C=CS**
CC(=O)NN1ON2[C@@H](S)C#C[C@@H](S)[C@@H]12	1.48 ± 0.04	0.45 ± 0.04
CC(=O)N(C(S)C#CCS)N1C=NO1	2.37 ± 0.04	-0.96 ± 0.04

**CN/C=C/S**
CNC1CS1	1.84 ± 0.02	-0.03 ± 0.02
C/N=C/CS	2.65 ± 0.02	-0.11 ± 0.02
CNCC=S	2.69 ± 0.02	0.26 ± 0.02
C/N=C\C=S.[H][H]	3.80 ± 0.02	1.55 ± 0.02

**CC12[BH2-][SH+]C1CO2**
C=C[SH+][BH2-]C(C)=O	1.38 ± 0.02	-0.83 ± 0.02
C=O.CC1=C[SH+][BH2-]1	2.29 ± 0.02	0.37 ± 0.02
COC1(C)[BH2-][S+]=C1	2.59 ± 0.02	-0.07 ± 0.02

**COCC(N)OC**
CO.COCC=N	2.56 ± 0.02	0.77 ± 0.02
CO.CO/C=C/N	2.81 ± 0.02	0.85 ± 0.02
CO[CH-]C([NH3+])OC	3.28 ± 0.02	3.13 ± 0.02
C=O.COC(C)N	3.92 ± 0.09	0.31 ± 0.02
CO.NC1CCO1	4.30 ± 0.02	0.57 ± 0.02
CNC(CO)OC	4.45 ± 0.02	-0.21 ± 0.02

**CN=C=C1CC(C)CO1**
CN=C=C=CC(C)CO	3.86 ± 0.03	0.69 ± 0.03